Loss of hydrogen bromide, calculated barrier and reaction energy (electronic energies, gas phase; products apart; closed-shell steps only; machine-learned potential, ±2 kJ/mol)

barrier, reaction energy in kJ/mol
COC(Br)(CN)CO → Br.CO/C(=C\N)CO: 122, 86
OC#CC=C=C(Cl)Br → Br.O=C=C=CC#CCl: 148, 19
C=C(C(=O)OC)C(C)Br → Br.C=CC(=C)C(=O)OC: 213, 88
CC(=O)OC(C)CBr → Br.C=C(C)OC(C)=O: 267, 90
CC(=O)C1(Br)CC1 → Br.CC(=O)C1=CC1: 309, 192
C[C@H](N)[C@@H](Cl)/C=C/Br → Br.C#C[C@H](Cl)[C@H](C)N: 310, 135